Calculated reactions and barriers (gas phase, no zero-point energy; reactants and products apart; closed-shell steps only)

C=C1C[BH2-:1][O+]=[C:2]1CF>>C=C1C[BH:1]O[CH:2]1CF
broken B1–H3; formed C2–H3
Ea = 1.26 ± 0.03 eV, reaction energy -1.51 ± 0.02 eV

FCC1=[O+][BH2-:1]CC1=[CH2:2]>>FCC1=C([CH3:2])C[BH:1]O1
broken B1–H3; formed C2–H3
Ea = 2.22 ± 0.03 eV, reaction energy -1.70 ± 0.02 eV

FC[C:4]1=[O+][BH2-:1]C[C:2]1=[CH2:3]>>FC[C@@:4]12O[BH:1]C[C@@H:2]1[CH2:3]2
broken B1–H5; formed C2–H5, C3–C4
Ea = 2.93 ± 0.09 eV, reaction energy -1.25 ± 0.02 eV

F[CH2:4]C1=[O+][BH2-:1][CH2:2]C1=[CH2:3]>>F/[CH:4]=C(/O[BH2:1])C(=[CH2:2])[CH3:3]
broken B1–C2, C4–H5; formed C3–H5
Ea = 3.05 ± 0.03 eV, reaction energy -0.34 ± 0.03 eV

---

CN1C[C:1]1=[NH:2].O=C(Br)/[CH:4]=N\[CH3:3]>>CN1C[C@H:1]1[NH:2][C@H:4](N=[CH2:3])C(=O)Br
broken C3–H5; formed C1–H5, N2–C4
Ea = 1.72 ± 0.04 eV, reaction energy -1.03 ± 0.03 eV

---

C[C@@H](C(=N)CP)[C@H:2]([CH3:1])[OH:3]>>CC(C(=N)CP)[CH:2]=[CH2:1].[OH2:3]
broken C1–H4, C2–O3; formed O3–H4
Ea = 3.24 ± 0.03 eV, reaction energy 0.78 ± 0.03 eV

C[C@H:1]([OH:2])[C@@H:3](C)C(=N)CP>>C[CH2:3]C(=N)CP.C[CH:1]=[O:2]
broken C1–C3, O2–H4; formed C3–H4
Ea = 4.01 ± 0.03 eV, reaction energy 0.77 ± 0.03 eV

C[C@@H](C(=N)CP)[C@H:2]([CH3:1])[OH:3]>>CC(C(=N)CP)[CH:2]=[O:3].[CH4:1]
broken C1–C2, O3–H4; formed C1–H4
Ea = 4.08 ± 0.03 eV, reaction energy 0.67 ± 0.03 eV

C[C@@H]([C@@H](C)[C:2](=N)[CH2:3]P)[OH:1]>>C[C@H]1[C@@H](C)[C:2](=N)[O:1]1.P[CH3:3]
broken O1–H4, C2–C3; formed O1–C2, C3–H4
Ea = 4.24 ± 0.03 eV, reaction energy 0.85 ± 0.03 eV

C[C@H](O)[C@@H](C)[C:1](=[NH:2])[CH2:3]P>>C[C@H](O)[C@@H](C)[C:1]#[N:2].P[CH3:3]
broken C1–C3, N2–H4; formed C3–H4
Ea = 4.33 ± 0.03 eV, reaction energy 0.32 ± 0.03 eV

---

C[NH:1][C@:2]1(C#N)[C@@H:3](N)[N:4]1[OH:5]>>C/[N:1]=[C:2](C#N)/[N:4]=[CH:3]/N.[OH2:5]
broken N1–H6, C2–C3, N4–O5; formed O5–H6
Ea = 0.99 ± 0.03 eV, reaction energy -2.26 ± 0.03 eV

C[NH:1][C@:2]1(C#N)[C@@H](N)[N:3]1O>>C/[N:1]=[C:2](\C#N)C(N)[NH:3]O
broken N1–H4, C2–N3; formed N3–H4
Ea = 1.64 ± 0.09 eV, reaction energy -0.73 ± 0.03 eV

CN[C@:1]1(C#[N:2])[C@@H](N)[N:3]1[OH:4]>>CN[C:1](=C=[NH:2])C(N)[N:3]=[O:4]
broken C1–N3, O4–H5; formed N2–H5
Ea = 1.68 ± 0.03 eV, reaction energy 0.93 ± 0.03 eV